[1,3] hydrogen shift, calculated (gas phase, no zero-point energy; closed-shell steps only)

(reaction energy, barrier; kJ/mol)
NC(=S)C1=C(N)C1 | N=C(S)C1=C(N)C1 | 54 ± 2 | 164 ± 2
CC(C)(C=C=C(F)S)CO | CC(C)(/C=C\C(F)=S)CO | -83 ± 3 | 183 ± 3
CNC(=C=C=C=O)C#N | C/N=C(\C#N)C=C=C=O | -49 ± 3 | 220 ± 9
C/C=C(/C=C/N)SC(=N)CC | C/C=C(/CC=N)SC(=N)CC | 17 ± 3 | 276 ± 3
CC/C(=C/Cl)CC(N)=O | CCC(/C=C(/N)O)=C/Cl | 89 ± 3 | 284 ± 3
O=C(O)C1COC1=O | O=C1OCC1=C(O)O | 73 ± 1 | 285 ± 1
C=NC(F)CC | CC/C(F)=N\C | -17 ± 2 | 330 ± 2
N#Cc1ccc(C2COC2=O)cc1 | N#Cc1ccc(C2=C(O)OC2)cc1 | 104 ± 4 | 380 ± 4
O=C1OCC1CO | OCC1=C(O)OC1 | 137 ± 1 | 387 ± 1
CC1=N[C@H]2C=N[C@]1(C)C2=O | CC1=NC2=C(O)C1(C)N=C2 | 371 ± 3 | 414 ± 3